Calculated barriers (gas phase, no zero-point energy; relative to separate molecules; closed-shell steps only)

product, barrier (kcal/mol)

# FC1(Cl)COC#[N+][C-]1Cl
O=C=N[C@@]1(Cl)C[C@@]1(F)Cl	19.0 ± 2.1  ([1,4] shift of a group)
F[C@@]1(Cl)C(Cl)=N[C@H]2O[C@H]21	32.3 ± 0.7
FC1=C(Cl)N=C(Cl)OC1	45.7 ± 2.1


# CC(C#CF)SC#N
CC=C=C(F)N=C=S	21.8 ± 0.6  ([3,3] sigmatropic shift)
C=CC#CF.N=C=S	42.2 ± 0.6
CC=C=C(F)SC#N	44.6 ± 0.6  ([1,3] shift of a group)


# O=C1CCC1(S)SS
OC12CCC1(S)S2=S	20.6 ± 0.6
O[C@@]12CC[C@]1(SS)S2	38.9 ± 0.6
O[C@@]12CC[C@]1(S)SS2	43.1 ± 0.6
O=CCCC(=[SH+])S[S-]	45.9 ± 0.6
O=C(S)CCC(=S)S	48.8 ± 0.6
O=C1CCC1=S.SS	49.6 ± 0.6
C=C.O=C=C(S)SS	50.6 ± 0.6  (retro-[2+2] cycloaddition)
CCC(=O)C(=S)SS	71.2 ± 0.6


# C#CC(N)(Cl)OCCC
C#CC(=N)OCCC.Cl	17.1 ± 0.7  (loss of hydrogen chloride)
C=C=C(N)Cl.CCC=O	50.7 ± 0.6
CCCOC1(Cl)[C-]=C[NH2+]1	56.5 ± 0.7  (ring closure (ring of 4))
C#CC(=N)Cl.CCCO	59.2 ± 0.6
CC1COC(N)=C(Cl)C1	70.4 ± 0.6
C=C1[C@@H](C)CO[C@]1(N)Cl	71.3 ± 2.1


# CNC(C)CC=C=S
C[C@@H]1C[C@H](C=S)CN1	37.9 ± 0.6
CNC(C)CC#CS	56.6 ± 0.6
CNC1CC=C(S)C1	56.9 ± 0.6
C.C/N=C/CC=C=S	84.0 ± 2.1  (loss of methane)


# N#CC1NNCN(F)S1
F.N#CC1[N-]NCN=[S+]1	29.5 ± 2.1  (loss of hydrogen fluoride)
F.N#CC1NNC=NS1	40.7 ± 0.6  (loss of hydrogen fluoride)
N#CC1NNCN1SF	44.4 ± 0.6
N#C/C=N\NC[NH+]=S.[F-]	48.7 ± 0.7  (loss of fluoride)
C=NNC(C#N)SNF	61.5 ± 0.7


# C=CCC(=O)C(O)CCl
C[C@@H]1CC(=O)[C@@H](CCl)O1	56.2 ± 0.6
C[C@@H]1CC(=O)[C@H](CCl)O1	57.4 ± 0.6
C=CCC(=O)C(=C)O.Cl	61.3 ± 0.7  (loss of hydrogen chloride)
C[C@@H]1CC(=O)[C@]1(O)CCl	61.4 ± 2.1
O[C@@H](CCl)[C@@H]1C=CCO1	68.6 ± 0.6
O=C1CCCOC1CCl	69.2 ± 0.7
C=C/C=C(\O)C(O)CCl	72.0 ± 0.6  ([1,3] hydrogen shift)
C=CC/C(O)=C(\O)CCl	73.0 ± 0.6  ([1,3] hydrogen shift)
C=CC.O=CCCl.[C-]#[O+]	73.6 ± 0.7
C=CCC(=O)C=O.CCl	103.7 ± 0.6  (loss of chloromethane)


# C[C@@H](S)C[C@@]1(CF)C=CO1
CC(S)C/C(=C/C=O)CF	27.9 ± 0.7  (ring opening)
C[C@@H]1C[C@@]2(CF)C[C@H](O2)S1	49.5 ± 2.1
C#C.CC(S)CC(=O)CF	67.8 ± 0.7  (retro-[2+2] cycloaddition)


# CC1=NC1(C)OC(N)N
CC(=N)C(C)=O.N=CN	22.2 ± 0.7
CC1=NC1(C)N.NC=O	31.2 ± 0.6
CC1=NC1C.NC(N)=O	37.3 ± 0.6


# CC[C@@](C)(Cl)[C@H](O)C#N
C/C=C(/C)C(O)C#N.Cl	49.8 ± 0.6  (loss of hydrogen chloride)
C=C(CC)C(O)C#N.Cl	58.4 ± 0.6  (loss of hydrogen chloride)
CCC(C)(C#N)C=O.Cl	66.1 ± 0.6  (loss of hydrogen chloride)
CCC(C)(Cl)C=O.[C-]#[NH+]	66.3 ± 0.6
C/C=C(/C)Cl.N=C=CO	75.6 ± 0.7
CCC(C)Cl.N#CC=O	99.5 ± 0.6


# COC(C)=S.[O-]c1nnc[nH+]n1
COC1(C)OC2=NNC=NN2S1	18.5 ± 0.9  ([3+2] cycloaddition)


# C=CCCCN(CC)CO
C=CCCCNCC.C=O	37.2 ± 0.7  (loss of formaldehyde)
C=CCC=C.CCNCO	73.9 ± 0.7
CCN(CO)CC1CCC1	80.7 ± 2.1
CC1CCCCCN1CO	92.9 ± 0.7